Loss of methanol: 12 computed examples (gas phase, electronic energies; products apart; closed-shell steps only; from a machine-learned potential, ±2 kJ/mol)

reaction energy, barrier in kJ/mol
- CCN(/C=N/C)C(N)OC → CCN(C=N)/C=N/C.CO: 41, 202
- CO/C(C)=N\C(N)Cl → C=C=NC(N)Cl.CO: 154, 327
- C=CO[C@@]1(Cl)C[C@@]1(S)OC → C=COC1(Cl)CC1=S.CO: 106, 179
- CCN(C)[C@@H](N)[C@H](C)OC → C=CC(N)N(C)CC.CO: 82, 288
- COC1CC(=O)CN1 → CO.O=C1CC=NC1: 61, 232
- COC1(C=C(C)C)CC1 → C=C(C)C=C1CC1.CO: 101, 292
- COC1(C)CCC=N1 → CC1=NC=CC1.CO: 64, 237
- BC(OC)C(=C)C → B=CC(=C)C.CO: 126, 356
- CO/C(CP)=C(\C)Cl → CC(Cl)=C=CP.CO: 128, 318
- COC1(C=C(C)C)CC1 → CC(C)=CC1=CC1.CO: 155, 333
- COC(C)(N)CC(C)=S → CC(=S)/C=C(/C)N.CO: 9, 199
- COC(C)(N)CC(C)=S → CC(=N)CC(C)=S.CO: 57, 238